Easiest reactions found, calculated (electronic energies, gas phase; products apart; closed-shell steps only)

Start: C[C@H]1CC[C@@H]1[C@@H]1COCS1
- C/C=C/C1COCS1.C=C: barrier 69 ± 2 kcal/mol   ΔE = 23 ± 1 kcal/mol
Start: CON1C[C@H](C)C[C@H]1C
- CO.C[C@H]1C=N[C@H](C)C1: barrier 54 ± 1 kcal/mol   ΔE = -21 ± 1 kcal/mol
Start: COP(=O)(CC(=O)CSC)OC
- C=C(O)CP(=O)(OC)OC.C=S: barrier 51 ± 1 kcal/mol   ΔE = 34 ± 1 kcal/mol
- C=P(OC)(OC)OC(=O)CSC: barrier 55 ± 1 kcal/mol   ΔE = 42 ± 1 kcal/mol
- C=P(O)(OC)OC.CSC=C=O: barrier 65 ± 1 kcal/mol   ΔE = 69 ± 1 kcal/mol
- COP(=O)(/C=C(\O)CSC)OC: barrier 66 ± 1 kcal/mol   ΔE = 0 ± 1 kcal/mol
- COP(=O)(C/C(O)=C\SC)OC: barrier 71 ± 1 kcal/mol   ΔE = 8 ± 1 kcal/mol
- C=O.CO[PH](=O)CC(=O)CSC: barrier 104 ± 1 kcal/mol   ΔE = 45 ± 1 kcal/mol
Start: CC#C/N=C(O)/N=C\C
- CC=C=NC(=O)/N=C\C: barrier 26 ± 1 kcal/mol   ΔE = -12 ± 1 kcal/mol
- C=C/N=C(/O)NC#CC: barrier 32 ± 1 kcal/mol   ΔE = 5 ± 1 kcal/mol
- C=CN=C=NC#CC.O: barrier 60 ± 1 kcal/mol   ΔE = 28 ± 1 kcal/mol
- CC#CN1CCN=C1O: barrier 70 ± 1 kcal/mol   ΔE = -6 ± 1 kcal/mol
Start: O=C=C=C1N2C(=O)N12
- O=C=C=C=NN=C=O: barrier 8 ± 1 kcal/mol   ΔE = -38 ± 1 kcal/mol
Start: O=C(C[SiH3])Cc1ccccc1
- O=C1C[SiH2]C2C=CCC(=C2)C1: barrier 57 ± 1 kcal/mol   ΔE = 27 ± 1 kcal/mol
- [SiH3]/C=C1/CC2(C=CC=CC2)O1: barrier 78 ± 2 kcal/mol   ΔE = 49 ± 1 kcal/mol
- O=C1C[SiH2][C@H]2C=CC=C[C@@H]2C1: barrier 79 ± 1 kcal/mol   ΔE = 10 ± 1 kcal/mol
Start: C[BH-](C)[OH+]CC(F)(F)F
- CB(C)OCC(F)(F)F.[H][H]: barrier 22 ± 1 kcal/mol   ΔE = -22 ± 1 kcal/mol
- C.CBOCC(F)(F)F: barrier 26 ± 1 kcal/mol   ΔE = -28 ± 1 kcal/mol
- CB(C)O.CC(F)(F)F: barrier 63 ± 1 kcal/mol   ΔE = -51 ± 1 kcal/mol
- CBO.CCC(F)(F)F: barrier 82 ± 1 kcal/mol   ΔE = -40 ± 1 kcal/mol
Start: CS(=O)(=O)CC(=O)CC1CCC1
- CS(=O)(O)=CC(=O)CC1CCC1: barrier 61 ± 1 kcal/mol   ΔE = 36 ± 1 kcal/mol
- CS(=O)(=O)/C=C(\O)CC1CCC1: barrier 64 ± 1 kcal/mol   ΔE = 4 ± 1 kcal/mol
- C=S1(=O)CC(O)(CC2CCC2)O1: barrier 65 ± 1 kcal/mol   ΔE = 54 ± 1 kcal/mol
- C=S(=O)(O)CC(=O)CC1CCC1: barrier 66 ± 1 kcal/mol   ΔE = 46 ± 1 kcal/mol
- CS1(=O)(O)CC(=O)CC12CCC2: barrier 93 ± 1 kcal/mol   ΔE = 51 ± 1 kcal/mol
Start: C=C1CC=CN1CS
- CC1=[N+](C[S-])C=CC1: barrier 23 ± 1 kcal/mol   ΔE = 15 ± 1 kcal/mol
- C=C1CC=C[NH+]1C[S-]: barrier 38 ± 1 kcal/mol   ΔE = 32 ± 1 kcal/mol
- C=C1CCC=[N+]1C[S-]: barrier 42 ± 1 kcal/mol   ΔE = 23 ± 1 kcal/mol
- C1=CN2CSCC2C1: barrier 66 ± 2 kcal/mol   ΔE = -12 ± 1 kcal/mol
Start: C=C(C)/C(C)=C(/C)Br
- CC1=C(C)C(C)(Br)C1: barrier 45 ± 1 kcal/mol   ΔE = -2 ± 1 kcal/mol
- C=C(Br)C(C)=C(C)C: barrier 67 ± 2 kcal/mol   ΔE = 0 ± 1 kcal/mol
Start: B[C@H](N)[C@@H](C)/C=C\C
- [BH3-]C(C)(C=[NH2+])/C=C\C: barrier 18 ± 1 kcal/mol   ΔE = 6 ± 1 kcal/mol
Start: NCC(=O)CCCl
- C=C.NCC(=O)Cl: barrier 58 ± 1 kcal/mol   ΔE = 20 ± 1 kcal/mol
- C=CC(=O)CN.Cl: barrier 60 ± 1 kcal/mol   ΔE = 18 ± 1 kcal/mol
- N/C=C(/O)CCCl: barrier 68 ± 1 kcal/mol   ΔE = 10 ± 1 kcal/mol
- NC/C(O)=C/CCl: barrier 68 ± 1 kcal/mol   ΔE = 7 ± 1 kcal/mol
- NC[C@]1(O)C[C@@H]1Cl: barrier 87 ± 2 kcal/mol   ΔE = 21 ± 1 kcal/mol
- CNC(=O)CCCl: barrier 102 ± 1 kcal/mol   ΔE = -13 ± 1 kcal/mol